Calculated reaction energies (gas phase, no zero-point energy; reactants and products apart; closed-shell steps only; machine-learned potential)

C=NC1C=NC1.NOC(=S)Cl
1. NOC(S)(Cl)C/N=C1/C=NC1; energy change -77 ± 3 kJ/mol  (addition)
2. NOC1(Cl)C/N=C\C=N\CS1; energy change -129 ± 3 kJ/mol
3. CN(NOC(=S)Cl)C1C=NC1; energy change 14 ± 3 kJ/mol  (addition)

C=CC(C)N=S.OC1=NCC=C1
1. C=C[C@H](C)NS[C@@]1(O)C=CC=N1; energy change -96 ± 9 kJ/mol  (addition)
2. C[C@H](CC[C@@H]1C=CN=C1O)N=S; energy change -98 ± 9 kJ/mol  (addition)

C[C@H]1CCN[C@H]1N=S
1. C=CCCN/C=N/S; energy change -24 ± 9 kJ/mol
2. C/C=C/CN/C=N\S; energy change -23 ± 9 kJ/mol

C=CC(N)CC
1. C=[C-]C([NH3+])CC; energy change 293 ± 2 kJ/mol  ([1,3] hydrogen shift)
2. C=C/C=C/C.N; energy change 44 ± 2 kJ/mol  (loss of ammonia)
3. CC[C@H]1N[C@@H]1C; energy change 32 ± 2 kJ/mol
4. C/C=C(/N)CC; energy change -23 ± 2 kJ/mol  ([1,3] hydrogen shift)
5. C=C.CCC=N; energy change 84 ± 2 kJ/mol  (loss of ethylene)
6. C[C@H]1[C@@H](C)[C@@H]1N; energy change 23 ± 2 kJ/mol
7. C=CC=N.CC; energy change 64 ± 2 kJ/mol  (loss of ethane)